Ring opening, calculated reaction energy and barrier (gas phase, no zero-point energy)

reaction energy, barrier in kJ/mol
- COC1(C)OC=C1CCl → CO/C(C)=C(/C=O)CCl: -85 ± 3, 70 ± 3
- CO[C@H]1N=C[C@]1(F)Cl → CO/C=N/C=C(\F)Cl: -64 ± 2, 128 ± 2
- C#C[C@]1(S)OC(=C)[C@]1(C)N → C#CC(=[SH+])C(C)(N)C(=C)[O-]: 134 ± 9, 153 ± 9
- C=C(C)[C@]1(N)[C@@H](C)N1C → C=C(C)[C-](N)/[N+](C)=C\C: 87 ± 3, 168 ± 3
- CC(C)=C(C)C1=CCN1 → C=CC(=N)C(C)=C(C)C: -69 ± 3, 130 ± 3
- CN1SC1(C)C → C/N=[S+]\[C-](C)C: 63 ± 2, 199 ± 2